Computed reactant, transition state and product (gas phase, no zero-point energy; from a machine-learned potential, ±0.6 kcal/mol)

NC(O)N(O)C=O → N.O=CN(O)C=O (loss of ammonia)

13
reactant, positions in Å
N 1.455 0.399 -0.999
C 0.676 0.036 0.144
O 0.595 1.143 1.016
N -0.694 -0.325 -0.144
O -1.460 0.733 -0.636
C -1.372 -1.260 0.599
O -0.832 -2.135 1.235
H 1.735 -0.424 -1.515
H 0.906 0.986 -1.616
H 1.108 -0.834 0.635
H 1.413 1.633 0.902
H -1.373 1.421 0.040
H -2.458 -1.149 0.490

13
transition state, 36.5 kcal/mol above the reactant
N 1.428 0.467 -0.841
C 0.556 0.027 0.339
O 0.679 1.168 1.054
N -0.800 -0.214 -0.121
O -1.526 0.977 -0.238
C -1.509 -1.284 0.380
O -0.994 -2.333 0.692
H 2.307 -0.028 -0.924
H 0.938 0.492 -1.728
H 0.919 -0.904 0.773
H 1.385 1.415 -0.088
H -1.099 1.525 0.454
H -2.586 -1.084 0.400

13
product, -0.3 kcal/mol relative to the reactant
N 1.350 0.370 -1.330
C 0.170 0.142 1.392
O 0.401 1.271 1.772
N -1.011 -0.151 0.764
O -1.826 0.934 0.481
C -1.222 -1.280 -0.012
O -0.567 -2.283 0.094
H 2.064 -0.345 -1.359
H 1.078 0.542 -2.290
H 0.824 -0.721 1.503
H 1.794 1.216 -0.998
H -1.290 1.670 0.832
H -2.065 -1.142 -0.698

Bond lengths, start to saddle to product (Å; atoms in order): N1–C2 1.43, 1.53, 2.98; O3–H11 0.96, 1.36, 3.10; N1–H11 2.27, 1.21, 1.01


CC(=O)Oc1ccncn1 → C=C=O.O=c1ccnc[nH]1 (loss of ketene)

16
reactant, positions in Å
C 0.439 1.144 -1.378
C 1.597 1.812 -1.036
N 2.418 1.391 -0.062
C 2.046 0.279 0.555
N 0.956 -0.458 0.311
C 0.167 -0.010 -0.649
O -0.926 -0.727 -1.000
C -1.638 -1.487 -0.076
C -1.682 -0.993 1.340
O -2.239 -2.428 -0.489
H -0.222 1.480 -2.161
H 1.887 2.718 -1.551
H 2.694 -0.083 1.342
H -1.553 0.083 1.402
H -0.882 -1.462 1.907
H -2.639 -1.288 1.755

16
transition state, 38.1 kcal/mol above the reactant
C 0.472 1.203 -1.473
C 1.748 1.591 -1.166
N 2.433 1.165 -0.074
C 1.785 0.336 0.702
N 0.531 -0.100 0.492
C -0.164 0.302 -0.591
O -1.361 -0.130 -0.789
C -1.795 -1.511 0.048
C -1.650 -1.223 1.408
O -1.963 -2.407 -0.695
H -0.047 1.545 -2.353
H 2.281 2.278 -1.811
H 2.273 -0.039 1.591
H -1.966 -0.230 1.700
H -0.202 -0.776 1.158
H -1.949 -2.033 2.060

16
product, 19.1 kcal/mol relative to the reactant
C 0.549 1.517 -1.506
C 1.858 1.734 -1.227
N 2.545 1.148 -0.188
C 1.848 0.344 0.545
N 0.536 0.065 0.348
C -0.227 0.618 -0.685
O -1.405 0.328 -0.812
C -1.881 -2.279 0.471
C -2.079 -1.592 1.579
O -1.665 -2.901 -0.479
H 0.051 1.998 -2.334
H 2.442 2.407 -1.840
H 2.314 -0.159 1.382
H -2.350 -0.554 1.478
H 0.045 -0.574 0.964
H -2.156 -2.127 2.510

Bond lengths, start to saddle to product (Å; atoms in order): O7–C8 1.39, 1.67, 2.94; C9–H15 1.09, 1.54, 2.43; N5–H15 2.63, 1.20, 1.01


C[SiH2]/C=C\C(=O)N=C=O → C[SiH]1CC=C(N=C=O)O1

16
reactant, positions in Å
C -0.361 -1.518 -2.709
Si -0.583 -0.920 -0.953
C 0.813 0.300 -0.633
C 1.022 1.008 0.486
C 0.107 0.873 1.632
O -0.835 0.118 1.660
N 0.441 1.726 2.712
C -0.170 1.815 3.767
O -0.660 1.991 4.800
H 0.608 -1.998 -2.844
H -0.429 -0.689 -3.415
H -1.132 -2.243 -2.972
H -0.483 -2.061 -0.027
H -1.891 -0.254 -0.826
H 1.533 0.455 -1.432
H 1.846 1.700 0.604

16
transition state, 37.6 kcal/mol above the reactant
C -0.783 -1.605 -2.174
Si -0.069 -0.821 -0.629
C 1.193 0.502 -0.771
C 1.305 1.199 0.424
C 0.320 0.816 1.337
O -0.508 -0.112 1.014
N 0.119 1.523 2.509
C -0.745 1.344 3.352
O -1.503 1.285 4.225
H -0.232 -2.511 -2.432
H -0.789 -0.912 -3.015
H -1.818 -1.899 -1.986
H 0.388 -2.043 0.103
H -0.687 0.628 -1.059
H 1.725 0.832 -1.654
H 1.907 2.075 0.602

16
product, -31.9 kcal/mol relative to the reactant
C -1.185 -1.315 -1.693
Si 0.205 -1.042 -0.508
C 1.372 0.372 -0.931
C 1.075 1.314 0.211
C 0.188 0.859 1.104
O -0.377 -0.377 0.928
N -0.232 1.545 2.231
C -1.023 1.202 3.085
O -1.756 1.002 3.966
H -0.811 -1.759 -2.618
H -1.674 -0.373 -1.941
H -1.931 -1.990 -1.275
H 0.874 -2.316 -0.191
H 1.153 0.823 -1.900
H 2.420 0.072 -0.947
H 1.530 2.284 0.326

Changing bonds at start, saddle and product (Å; atoms numbered as listed): Si2–H14 1.47, 1.63, 2.51; Si2–O6 2.82, 1.84, 1.69; C3–H14 2.77, 1.91, 1.09